C=Cc1ccc(C)cc1 with 9 partners: lowest calculated barriers found (gas phase, no zero-point energy; relative to separate molecules; closed-shell steps only; from a machine-learned potential)

| partner | products | barrier (kcal/mol) | reaction energy (kcal/mol) |
|---|---|---|---|
| ozone | Cc1ccc(C2COOO2)cc1 | 2.2 ± 0.5 | -54.1 ± 0.5 |
| formonitrile oxide | Cc1ccc(C2CC=NO2)cc1 | 11.3 ± 0.8 | -44.2 ± 0.8 |
| 1,3-butadiene | C=C[C@@H]1CC=C2C=CC(C)=C[C@@H]2C1 | 31.4 ± 0.6 | -12.5 ± 0.5 |
| hydrogen chloride | Cc1ccc(C(C)Cl)cc1 | 32.0 ± 0.8 | -18.0 ± 0.7 |
| phosphine | C/C=C1/C=CC(C)=CC1P | 35.2 ± 2.1 | 3.3 ± 0.7 |
| pyridine | CC1=C[C@@H]2C(=CC[C@H]3N=CC=C[C@@H]23)C=C1 | 42.7 ± 1.1 | 16.3 ± 1.1 |
| methanol | COC(C)c1ccc(C)cc1 | 50.9 ± 0.4 | -17.5 ± 0.4 |
| hydroxylamine | Cc1ccc(CCNO)cc1 | 51.2 ± 0.8 | -18.9 ± 0.8 |
| water | Cc1ccc(CCO)cc1 | 58.8 ± 0.4 | -10.9 ± 0.4 |